Loss of hydrogen, calculated (gas phase, electronic energies; closed-shell steps only; from a machine-learned potential, ±2 kJ/mol)

barrier in kJ/mol
CC(C)(CN)[SiH2]N → CC1(C)CN[SiH]1N.[H][H]: 239
C=C=C(O)C(F)=S → C#CC(=O)C(F)=S.[H][H]: 339
C1NC[SiH2]1 → C1=[SiH]CN1.[H][H]: 365
CN(N)COCO → CN(N)COC=O.[H][H]: 368
CC1(C)OCNO1 → CC1(C)OC=NO1.[H][H]: 399
CC(C)(C)CNN → CC(C)(C)/C=N/N.[H][H]: 411